Calculated reaction energies (gas phase, electronic energies; closed-shell steps only; ±0.03 eV)

Reactions of C=C(C)CC1(C)N(C)C1(C)C

| product | reaction energy (eV) | kind |
|---|---|---|
| C=NC(C)(C)C(C)CC(=C)C | -0.49 |  |
| C=NC(C)(CC(=C)C)C(C)C | -0.43 |  |